Reactions found by calculation (electronic energies, gas phase; products apart; ±0.7 kcal/mol)

reactant: CCC(C)(S)[S:1][C:2](C)(C)[OH:3]
product: CCC(C)(S)[SH:1].C[C:2](C)=[O:3]
bonds: broken S1–C2, O3–H4; formed S1–H4
barrier: 46.6 kcal/mol
reaction energy: 8.0 kcal/mol

reactant: CC[C:1](SC(C)(C)O)([CH3:2])[SH:3]
product: CC[C:1](SC(C)(C)O)=[CH2:2].[SH2:3]
bonds: broken C1–S3, C2–H4; formed S3–H4
barrier: 57.2 kcal/mol
reaction energy: 17.5 kcal/mol

reactant: CCC(C)(S)S[C:1](C)([CH3:2])[OH:3]
product: CCC(C)(S)S[C:1](C)=[CH2:2].[OH2:3]
bonds: broken C1–O3, C2–H4; formed O3–H4
barrier: 71.9 kcal/mol
reaction energy: 14.5 kcal/mol